Calculated reaction path (gas phase, electronic energies; from a machine-learned potential, ±0.6 kcal/mol)

CCC1NSCN1C → CC/C=N/SCNC

Start (Å)
C 0.83 -2.27 1.11
C 0.24 -1.42 -0.01
C 0.21 0.06 0.34
N 1.55 0.55 0.62
S 1.39 2.26 0.68
C -0.07 2.28 -0.43
N -0.29 0.88 -0.77
C -1.70 0.66 -1.08
H 1.86 -2.01 1.30
H 0.77 -3.33 0.86
H 0.27 -2.11 2.04
H 0.80 -1.54 -0.94
H -0.78 -1.75 -0.22
H -0.39 0.22 1.25
H 2.13 0.32 -0.18
H 0.11 2.87 -1.33
H -0.91 2.71 0.13
H -1.84 -0.35 -1.47
H -2.01 1.36 -1.84
H -2.34 0.79 -0.20

Saddle point (Å), 52.9 kcal/mol above the start
C 0.72 -2.23 1.40
C 0.12 -1.43 0.25
C 0.24 0.05 0.54
N 1.61 0.51 0.50
S 1.43 2.19 0.81
C -0.07 2.30 -0.29
N -0.18 0.89 -0.70
C -1.33 0.56 -1.53
H 1.76 -1.96 1.54
H 0.65 -3.30 1.19
H 0.19 -2.03 2.33
H 0.66 -1.64 -0.67
H -0.93 -1.69 0.11
H -0.34 0.37 1.41
H 1.02 0.67 -0.86
H 0.08 2.91 -1.18
H -0.95 2.62 0.26
H -1.27 -0.48 -1.84
H -1.33 1.20 -2.41
H -2.26 0.72 -0.98

Product (Å), +8.0 kcal/mol from the start
C 0.26 -2.13 2.41
C 0.97 -2.14 1.06
C 0.88 -0.81 0.39
N 1.95 -0.16 0.12
S 1.93 1.37 -0.59
C 0.22 1.88 -0.72
N -0.53 1.15 -1.72
C -1.86 1.71 -1.93
H 0.73 -1.43 3.09
H 0.27 -3.12 2.87
H -0.79 -1.83 2.30
H 2.02 -2.41 1.18
H 0.51 -2.89 0.42
H -0.11 -0.44 0.14
H -0.00 1.16 -2.59
H 0.29 2.96 -0.91
H -0.27 1.76 0.25
H -2.36 1.17 -2.72
H -1.85 2.78 -2.18
H -2.44 1.59 -1.01

Changing bonds at start, saddle and product (Å; atoms numbered as listed): C3-N7 1.47, 1.55, 3.21; N4-H15 1.02, 1.49, 3.59; N7-H15 2.56, 1.22, 1.01